Calculated reactions (electronic energies, gas phase; relative to separate molecules; ±0.03 eV)

From C=C1CCC1P.O/C=C(\O)S
1. C[C@]1([C@@H](O)C(O)=S)CC[C@@H]1P; activation energy 0.66 eV  (addition)
2. O=C[C@](O)(S)C[C@@H]1CC[C@@H]1P; activation energy 1.44 eV  (addition)
3. O=C[C@](O)(S)C[C@H]1CC[C@@H]1P; activation energy 1.48 eV  (addition)
4. C[C@]1(O/C(S)=C\O)CC[C@@H]1P; activation energy 1.69 eV  (addition)
5. OC[C@](O)(S)CC1=CC[C@@H]1P; activation energy 1.81 eV  (addition)
6. O/C=C(/S)OC[C@H]1CC[C@H]1P; activation energy 2.37 eV  (addition)